Easiest reactions found, calculated (gas phase, electronic energies; reactants and products apart)

reaction, barrier, reaction energy (eV)
C[C@@H](Br)C1=C[C@@H]1C -> Br.C=CC1=CC1C | 2.13 ± 0.02 | 0.82 ± 0.02
C[C@@H](Br)C1=C[C@@H]1C -> C[C@H]1C(=CBr)[C@@H]1C | 2.65 ± 0.09 | -0.55 ± 0.02
C[C@@H](Br)C1=C[C@@H]1C -> CC1C=C1CCBr | 3.07 ± 0.02 | 0.05 ± 0.02
C[C@@H](Br)C1=C[C@@H]1C -> C=CC(=C)C(C)Br | 3.14 ± 0.02 | -1.37 ± 0.02
CS/C(S)=C\Cl.N=CSO -> CS[C@@H](S)[C@@H](Cl)OSC=N | 2.26 ± 0.03 | -0.61 ± 0.03
CS/C(S)=C\Cl.N=CSO -> CSC(S)(CCl)/N=C/SO | 2.35 ± 0.03 | -0.88 ± 0.03
CS/C(S)=C\Cl.N=CSO -> CS[C@@](O)(S)[C@@H](Cl)SC=N | 2.82 ± 0.09 | -1.27 ± 0.03
CC=C=C(C=S)/N=N\CNC -> C/C=C1/C(=C\[S-])N=NC[NH+]1C | 0.47 ± 0.03 | -0.76 ± 0.03
CC=C=C(C=S)/N=N\CNC -> C=NC.CC=C=C=CS.N#N | 0.81 ± 0.03 | -1.34 ± 0.03
CC=C=C(C=S)/N=N\CNC -> CC#C/C(C=S)=N\NCNC | 1.62 ± 0.03 | -0.90 ± 0.03